Calculated reaction energies (gas phase, no zero-point energy; products apart, ions in contact; closed-shell steps only; machine-learned potential)

Reactant: C/N=C(\C=N)C(N)=O
Product: C=N/C(=C\N)C(N)=O
Reaction energy: -0.14 ± 0.02 eV

Reactant: C/N=C(\C=N)C(N)=O
Product: C/N=C(\C=N)C(=N)O
Reaction energy: 0.65 ± 0.02 eV

Reactant: C/N=C(\C=N)C(N)=O
Product: C=N/C(C=N)=C(/N)O
Reaction energy: 0.25 ± 0.02 eV

Reactant: C/N=C(\C=N)C(N)=O
Product: NC(=O)C1=NCNC1
Reaction energy: -0.59 ± 0.02 eV

Reactant: C/N=C(\C=N)C(N)=O
Product: C#N.C/N=C/C(N)=O
Reaction energy: 0.35 ± 0.02 eV


Reactant: CCOC/C(CC)=N/O
Product: C=C(CC)NO.CC=O
Reaction energy: 0.76 ± 0.03 eV

Reactant: CCOC/C(CC)=N/O
Product: C.C=C(COCC)N=O
Reaction energy: 1.51 ± 0.03 eV


Reactant: CC(=O)NC1NC(N)=C1[SiH2]O
Product: CC(=O)N/C=C(\[SiH2]O)C(=N)N
Reaction energy: -0.91 ± 0.03 eV

Reactant: CC(=O)NC1NC(N)=C1[SiH2]O
Product: C[C@H]1N[C@@H]2NC(N)=C2[Si@H](O)O1
Reaction energy: -0.85 ± 0.03 eV

Reactant: CC(=O)NC1NC(N)=C1[SiH2]O
Product: C/C(O)=N/[C@H]1N=C(N)[C@@H]1[SiH2]O
Reaction energy: 0.12 ± 0.03 eV

Reactant: CC(=O)NC1NC(N)=C1[SiH2]O
Product: CC(=O)NC1[NH2+]C([NH-])=C1[SiH2]O
Reaction energy: 1.11 ± 0.03 eV

Reactant: CC(=O)NC1NC(N)=C1[SiH2]O
Product: CC(=O)N[C@H]1NC(=N)[C@H]1[SiH2]O
Reaction energy: -0.38 ± 0.03 eV


Reactant: O=C=C=C1CCC1O
Product: O=C=CC1(C=O)CC1
Reaction energy: -0.87 ± 0.01 eV

Reactant: O=C=C=C1CCC1O
Product: O=CC#CCCC=O
Reaction energy: -0.45 ± 0.01 eV

Reactant: O=C=C=C1CCC1O
Product: C=C(C=C=O)CC=O
Reaction energy: -1.12 ± 0.01 eV

Reactant: O=C=C=C1CCC1O
Product: O.O=C=C=C1C=CC1
Reaction energy: 0.70 ± 0.01 eV

Reactant: O=C=C=C1CCC1O
Product: OC#CC1=CCC1O
Reaction energy: 0.83 ± 0.01 eV

Reactant: O=C=C=C1CCC1O
Product: CCC(=C=C=O)C=O
Reaction energy: -0.63 ± 0.01 eV


Reactant: CCC(N)(O)/C=C1/C=C(C)S1
Product: CCC(N)(O)C=C=CC(C)=S
Reaction energy: 0.38 ± 0.03 eV

Reactant: CCC(N)(O)/C=C1/C=C(C)S1
Product: CCC(=N)/C=C1/C=C(C)S1.O
Reaction energy: 0.41 ± 0.03 eV

Reactant: CCC(N)(O)/C=C1/C=C(C)S1
Product: CC[C@](N)(O)/C=C1\S[C@H]2C[C@@H]12
Reaction energy: 0.55 ± 0.03 eV

Reactant: CCC(N)(O)/C=C1/C=C(C)S1
Product: CC.CC1=C/C(=C/C(=N)O)S1
Reaction energy: 0.34 ± 0.03 eV


Reactant: C/N=N/C(N)(Cl)C(C)=O
Product: C/N=N/C(=N)C(C)=O.Cl
Reaction energy: 0.73 ± 0.03 eV

Reactant: C/N=N/C(N)(Cl)C(C)=O
Product: C=N/N=C(/N)C(C)=O.Cl
Reaction energy: 0.20 ± 0.03 eV

Reactant: C/N=N/C(N)(Cl)C(C)=O
Product: CC(=O)N(C)/N=C(\N)Cl
Reaction energy: -0.70 ± 0.03 eV

Reactant: C/N=N/C(N)(Cl)C(C)=O
Product: C=NNC(N)(Cl)C(C)=O
Reaction energy: 0.04 ± 0.03 eV


Reactant: CCON(CC)C(C)C
Product: CCN=C(C)C.CCO
Reaction energy: -0.85 ± 0.03 eV

Reactant: CCON(CC)C(C)C
Product: C/C=N/CC.CCOC
Reaction energy: -0.37 ± 0.03 eV

Reactant: CCON(CC)C(C)C
Product: C=NC(C)C.CCOC
Reaction energy: -0.25 ± 0.03 eV


Reactant: CC(C)(C)C(O)C(=N)CBr
Product: CC(C)(C)[C@H]1O[C@]1(N)CBr
Reaction energy: 0.53 ± 0.03 eV

Reactant: CC(C)(C)C(O)C(=N)CBr
Product: CC(C)(C)/C(O)=C(\N)CBr
Reaction energy: 0.27 ± 0.03 eV

Reactant: CC(C)(C)C(O)C(=N)CBr
Product: CBr.CC(C)(C)C=O.[C-]#[NH+]
Reaction energy: 1.79 ± 0.03 eV

Reactant: CC(C)(C)C(O)C(=N)CBr
Product: CC(C)(C)C=O.N=CCBr
Reaction energy: 0.78 ± 0.03 eV

Reactant: CC(C)(C)C(O)C(=N)CBr
Product: CC(C)C.N=C(C=O)CBr
Reaction energy: 0.73 ± 0.03 eV

Reactant: CC(C)(C)C(O)C(=N)CBr
Product: CBr.CC(C)(C)C(O)C#N
Reaction energy: 0.39 ± 0.03 eV

Reactant: CC(C)(C)C(O)C(=N)CBr
Product: CC(C)(C)C(CBr)C(=N)O
Reaction energy: -0.39 ± 0.03 eV


Reactant: NC(N)CC=O
Product: C=CO.N=CN
Reaction energy: 0.80 ± 0.02 eV

Reactant: NC(N)CC=O
Product: C=CN.NC=O
Reaction energy: 0.22 ± 0.02 eV

Reactant: NC(N)CC=O
Product: N[C@H]1C[C@H](O)N1
Reaction energy: 0.55 ± 0.02 eV

Reactant: NC(N)CC=O
Product: N.N=CCC=O
Reaction energy: 0.63 ± 0.02 eV

Reactant: NC(N)CC=O
Product: NC(N)/C=C/O
Reaction energy: 0.36 ± 0.02 eV

Reactant: NC(N)CC=O
Product: NC(N)/C=C\O
Reaction energy: 0.17 ± 0.02 eV

Reactant: NC(N)CC=O
Product: N[C@H]1C[C@@H](O)N1
Reaction energy: 0.56 ± 0.02 eV


Reactant: [C-]#[N+]CN/C(C#CF)=N/C
Product: C[N-]C1=C=C(F)C#[N+]CN1
Reaction energy: 0.33 ± 0.03 eV

Reactant: [C-]#[N+]CN/C(C#CF)=N/C
Product: [C-]#[N+]/C=[NH+]\C(=C=CF)[N-]C
Reaction energy: 1.54 ± 0.09 eV

Reactant: [C-]#[N+]CN/C(C#CF)=N/C
Product: C#CF.[C-]#[N+]CN=C=NC
Reaction energy: 1.16 ± 0.03 eV

Reactant: [C-]#[N+]CN/C(C#CF)=N/C
Product: C#N.C=N/C(C#CF)=N/C
Reaction energy: 0.55 ± 0.03 eV


Reactant: NC(=O)C/C([O-])=C/C(=O)CF
Product: N=C([O-])CC(=O)CC(=O)CF
Reaction energy: 0.84 ± 0.03 eV

Reactant: NC(=O)C/C([O-])=C/C(=O)CF
Product: N=C(O)C/C([O-])=C/C(=O)CF
Reaction energy: 0.67 ± 0.03 eV

Reactant: NC(=O)C/C([O-])=C/C(=O)CF
Product: C=C(O)/C=C(\[O-])CF.N=C=O
Reaction energy: 1.33 ± 0.03 eV

Reactant: NC(=O)C/C([O-])=C/C(=O)CF
Product: N/C([O-])=C\C(=O)CC(=O)CF
Reaction energy: 0.26 ± 0.03 eV

Reactant: NC(=O)C/C([O-])=C/C(=O)CF
Product: C=C([O-])C(C(N)=O)C(=O)CF
Reaction energy: 0.80 ± 0.03 eV

Reactant: NC(=O)C/C([O-])=C/C(=O)CF
Product: NC(=O)CC(=O)C/C([O-])=C/F
Reaction energy: 0.78 ± 0.03 eV


Reactant: CC(=C=C=CF)C(Cl)CF
Product: CC(=C=C=CF)/C=C/F.Cl
Reaction energy: 0.62 ± 0.03 eV

Reactant: CC(=C=C=CF)C(Cl)CF
Product: C=C(Cl)C(C)=C=C=CF.F
Reaction energy: 0.36 ± 0.03 eV

Reactant: CC(=C=C=CF)C(Cl)CF
Product: C[C@@]1(C#CCF)[C@@H](Cl)[C@H]1F
Reaction energy: 0.21 ± 0.03 eV

Reactant: CC(=C=C=CF)C(Cl)CF
Product: C[C@]1(C#CCF)[C@H](F)[C@H]1Cl
Reaction energy: 0.16 ± 0.03 eV

Reactant: CC(=C=C=CF)C(Cl)CF
Product: CC(=C=C=CF)CC(F)Cl
Reaction energy: -0.09 ± 0.03 eV